Computed reactions and their energies (electronic energies, gas phase; relative to separate molecules; machine-learned potential, ±0.9 kcal/mol)

From O=C=C=NO.O=c1son(Cl)c1=S

| product | reaction energy (kcal/mol) | kind |
|---|---|---|
| O=c1sonc1S[N+](O)=C=C([O-])Cl | -44.7 |  |
| N#CC(=O)SC1(O)C(=O)SON1Cl | -81.3 |  |
| O=C=C=NOC1(S)C(=O)SON1Cl | -11.0 | addition |